Easiest reactions found, calculated (electronic energies, gas phase; products apart; ±0.03 eV)

CC[C@@](N)(O)[C@@H](C)OC
  CCC(=O)C(C)OC.N   barrier 1.75 eV, reaction energy 0.43 eV
  CCC(=N)C(C)OC.O   barrier 2.42 eV, reaction energy 0.66 eV
  C=CC(N)(O)CC.CO   barrier 3.16 eV, reaction energy 0.95 eV
  CC.COC(C)C(N)=O   barrier 3.56 eV, reaction energy -0.06 eV
  CCC(N)=O.CCOC   barrier 3.67 eV, reaction energy 0.08 eV
  C/C=C(\O)C(C)OC.N   barrier 3.69 eV, reaction energy 0.76 eV
  CCC(=N)O.CCOC   barrier 4.40 eV, reaction energy 0.56 eV

* * *

COC(C)(Cl)C(=O)S
  COC(C)(Cl)C(O)=S   barrier 1.47 eV, reaction energy 0.20 eV
  C=C(OC)C(=O)S.Cl   barrier 1.53 eV, reaction energy 0.68 eV
  C/C(Cl)=C(\O)S.C=O   barrier 2.90 eV, reaction energy 1.33 eV
  CSC(=O)C(C)(O)Cl   barrier 2.97 eV, reaction energy -0.64 eV
  CC(=O)C(=O)S.CCl   barrier 3.17 eV, reaction energy 0.12 eV